Computed reactions, easiest found (gas phase, no zero-point energy; reactants and products apart)

From OC1COC1(F)F

| product | reaction energy (kcal/mol) | barrier (kcal/mol) |
|---|---|---|
| F.O=CCO[C]F | +48 ± 1 | 52 ± 1 |
| C=CO.O=C(F)F | 0 ± 1 | 59 ± 1 |
| F.OC1=C(F)OC1 | +40 ± 1 | 70 ± 1 |
| C=O.OC=C(F)F | +33 ± 1 | 83 ± 1 |
| FC1(F)C=CO1.O | +25 ± 1 | 84 ± 1 |
| COC(F)(F)C=O | -2 ± 1 | 87 ± 1 |


From C#C/C=C\C([O-])(O)OC

| product | reaction energy (kcal/mol) | barrier (kcal/mol) |
|---|---|---|
| [CH-]=C=CC(O)C(=O)OC | +1 ± 1 | 13 ± 1 |
| [CH-]=C(O)/C=C\C(=O)OC | +2 ± 1 | 22 ± 1 |


From CC/C(Cl)=C/N.O=NC1=NOC1

| product | reaction energy (kcal/mol) | barrier (kcal/mol) |
|---|---|---|
| CC[C@@]1(Cl)ON=C2CON2[C@@H]1N | -35 ± 2 | 11 ± 2 |
| CC[C@@]1(Cl)[C@H](N)ON=C2CON21 | -39 ± 2 | 12 ± 2 |
| CC[C@@](Cl)(C=N)[C@]1(N=O)CON1 | -13 ± 2 | 27 ± 2 |
| CC[C@@](Cl)(C=N)[C@@]1(N=O)CON1 | -14 ± 2 | 30 ± 2 |
| CC[C@@H](Cl)[C@H](N)N1OC=C1N=O | -14 ± 2 | 32 ± 2 |